Calculated reactions, lowest barriers found (electronic energies, gas phase; products apart; from a machine-learned potential, ±0.02 eV)

reaction, barrier, reaction energy (eV)
CNNC(F)[SiH]1CC1>>CNN[C@H]1CC[Si@@H]1F,0.54,-2.44
CNNC(F)[SiH]1CC1>>CN[SiH]1CC1.N=CF,1.59,-1.04
CNNC(F)[SiH]1CC1>>CN/N=C\[SiH]1CC1.F,1.68,+0.21
CNNC(F)[SiH]1CC1>>CC[Si@H]1CNN[C@@H]1F,2.80,-1.29
CNNC(F)[SiH]1CC1>>CC[Si@H]1[C@H](F)N1NC,2.84,-0.32